Hydrogen shift, calculated (electronic energies, gas phase; closed-shell steps only)

(reaction energy; kJ/mol)
- N/C=C1/CBNC=C1Br → [NH2+]=CC1=C(Br)CN[BH-]=C1: +163 ± 9
- C[C@H]([BH2-]/[S+]=C/[C@@H]1CNO1)/C=N/N → CC([BH2-]S/C=C1\C[NH2+]O1)/C=N/N: +58 ± 4
- C[C@H]1NCCC[C@]1(C)N → C[C@H]1[NH2+]C[CH-]C[C@]1(C)N: +286 ± 3
- N=CC1=CCCSC1=C=O → [NH-]/C=C1\CCC=[S+]C1=C=O: +203 ± 9
- C1CNCN1 → [CH-]1C[NH2+]CN1: +310 ± 1
- CC[C@]1(C#N)C[C@@H](Br)O1 → CC[C@]1(C#N)[CH-][C@@H](Br)[OH+]1: +336 ± 3